Computed reactions and barriers (electronic energies, gas phase; products apart)

C[CH:1]1C(S)=CN[S:2]1>>C/[CH:1]=C(S)\C=[NH+]/[S-:2]
broken C1-S2
barrier 29 ± 1 kcal/mol; energy change 15 ± 1 kcal/mol

CC1[S:1][NH:2]C=[C:3]1S>>C[C@@H]1[S:1][C@:3]1(S)C=[NH:2]
broken S1-N2; formed S1-C3
barrier 48 ± 2 kcal/mol; energy change 0 ± 1 kcal/mol

CC1SN[CH:1]=C1[SH:2]>>CC1SN[CH2:1]C1=[S:2]
broken S2-H3; formed C1-H3
barrier 58 ± 1 kcal/mol; energy change -3 ± 1 kcal/mol

SC1=C[NH:3]S[CH:2]1[CH3:1]>>Sc1c[n:3]s[cH:2]1.[CH4:1]
broken C1-C2, N3-H4; formed C1-H4
barrier 75 ± 1 kcal/mol; energy change -10 ± 1 kcal/mol